Computed reactions, easiest found (gas phase, no zero-point energy; products apart)

Reactant: CCC(C)(C)C1(C)SN1O[SiH3]
Product: CCC(C)(C)C1(C)N=S1O[SiH3]
Barrier: 173 ± 9 kJ/mol
Reaction energy: -27 ± 3 kJ/mol

Reactant: CCC(C)(C)C1(C)SN1O[SiH3]
Product: CCC(C)(C)C1(C)SN1[SiH2]O
Barrier: 183 ± 9 kJ/mol
Reaction energy: -257 ± 3 kJ/mol

Reactant: CCC(C)(C)C1(C)SN1O[SiH3]
Product: C=C(N(S)O[SiH3])C(C)(C)CC
Barrier: 209 ± 3 kJ/mol
Reaction energy: 32 ± 3 kJ/mol

Reactant: CCC(C)(C)C1(C)SN1O[SiH3]
Product: CCC(C)(C)C12CN1S2.O[SiH3]
Barrier: 230 ± 9 kJ/mol
Reaction energy: 0 ± 3 kJ/mol